Calculated start, saddle point and product (gas phase, electronic energies; ±3 kJ/mol)

C[C@@H]1C=CPN[C@@H]1NP → CC(/C=C\PN)/C=N/P

21
reactant, positions in Å
C 0.486 1.399 -1.844
C 0.309 1.209 -0.343
C 1.584 0.715 0.296
C 1.642 -0.032 1.407
P 0.189 -0.427 2.416
N -1.072 0.152 1.434
C -0.867 0.282 -0.016
N -0.686 -1.008 -0.640
P -2.025 -2.066 -0.537
H 0.775 0.466 -2.322
H 1.257 2.145 -2.043
H -0.442 1.738 -2.303
H 0.060 2.182 0.095
H 2.507 0.977 -0.213
H 2.604 -0.371 1.774
H 0.148 -1.805 2.077
H -1.550 0.941 1.841
H -1.783 0.713 -0.425
H 0.223 -1.400 -0.430
H -1.752 -2.839 0.623
H -1.535 -3.057 -1.414

21
transition state, 234 kJ/mol above the reactant
C 0.292 1.409 -1.711
C 0.318 1.078 -0.227
C 1.653 0.546 0.213
C 1.867 0.168 1.478
P 0.497 0.302 2.640
N -0.714 -0.428 1.537
C -0.817 0.087 0.076
N -0.707 -1.200 -0.530
P -1.911 -1.610 -1.635
H 0.481 0.505 -2.287
H 1.052 2.150 -1.953
H -0.681 1.802 -2.008
H 0.113 1.991 0.350
H 2.445 0.465 -0.523
H 2.825 -0.203 1.816
H 0.745 -0.885 3.363
H -1.642 -0.426 1.952
H -1.778 0.601 -0.056
H -0.555 -1.425 0.912
H -2.241 -2.928 -1.224
H -1.172 -2.093 -2.749

21
product, +71 kJ/mol relative to the reactant
C 0.564 1.947 -1.474
C 0.171 0.911 -0.414
C 1.371 0.158 0.070
C 1.659 -0.106 1.349
P 0.663 0.370 2.789
N -0.862 -0.266 2.371
C -0.879 0.007 -0.998
N -0.668 -1.222 -1.253
P -2.012 -2.054 -1.993
H 1.058 1.459 -2.315
H 1.247 2.681 -1.051
H -0.312 2.472 -1.853
H -0.303 1.433 0.421
H 2.047 -0.193 -0.702
H 2.583 -0.630 1.570
H 1.224 -0.627 3.628
H -1.611 0.045 2.967
H -1.837 0.496 -1.226
H -0.931 -1.254 2.179
H -1.751 -3.324 -1.433
H -1.352 -2.393 -3.197

Changing bonds at start, saddle and product (Å; atoms numbered as listed): N6–C7 1.47, 1.55, 3.38; N8–H19 1.01, 1.47, 3.44; N6–H19 2.75, 1.19, 1.01


CC(=O)NC1=NCCO1 → C=C([O-])/[NH+]=C1\NCCO1 ([1,5] hydrogen shift)

17
reactant, positions in Å
O -1.384 -0.812 -0.972
C -0.312 -0.340 -0.284
N -0.224 0.902 -0.034
C -1.452 1.497 -0.571
C -2.111 0.367 -1.378
N 0.551 -1.349 0.053
C 1.711 -1.312 0.823
C 2.122 -0.001 1.416
O 2.327 -2.343 0.975
H -1.215 2.359 -1.191
H -2.081 1.835 0.253
H -1.983 0.486 -2.452
H -3.160 0.207 -1.147
H 0.325 -2.262 -0.309
H 3.017 -0.171 2.003
H 1.323 0.408 2.030
H 2.305 0.729 0.630

17
transition state, 173 kJ/mol above the reactant
O -1.439 -0.842 -0.855
C -0.367 -0.558 -0.118
N -0.122 0.711 0.054
C -1.110 1.506 -0.659
C -1.958 0.421 -1.350
N 0.377 -1.535 0.378
C 1.796 -1.246 0.783
C 1.916 -0.047 1.518
O 2.606 -2.021 0.313
H -0.633 2.169 -1.377
H -1.696 2.105 0.037
H -1.840 0.417 -2.429
H -3.011 0.462 -1.093
H 0.253 -2.444 -0.044
H 2.928 0.203 1.799
H 1.172 0.087 2.298
H 0.891 0.813 0.592

17
product, +161 kJ/mol relative to the reactant
O -1.491 -0.804 -0.763
C -0.330 -0.550 -0.159
N -0.022 0.742 -0.184
C -1.143 1.523 -0.669
C -1.932 0.427 -1.388
N 0.379 -1.488 0.384
C 1.871 -1.257 0.803
C 1.984 -0.231 1.705
O 2.627 -2.000 0.194
H -0.820 2.305 -1.351
H -1.706 1.968 0.152
H -1.679 0.371 -2.444
H -3.005 0.494 -1.258
H 0.149 -2.437 0.133
H 2.967 0.020 2.070
H 1.118 0.082 2.269
H 0.793 1.037 0.354

Changing bonds at start, saddle and product (Å; atoms numbered as listed): C8–H17 1.09, 1.63, 2.20; N3–H17 2.62, 1.15, 1.02


C/C=C/C(C)(Br)C(C)C → Br.C=C(/C=C/C)C(C)C (loss of hydrogen bromide)

24
reactant, positions in Å
C -3.087 1.620 0.379
C -1.613 1.380 0.468
C -0.914 0.704 -0.442
C 0.560 0.448 -0.406
C 1.262 1.009 0.815
Br 1.268 1.466 -1.980
C 0.856 -1.043 -0.667
C 2.340 -1.380 -0.730
C 0.171 -1.921 0.382
H -3.595 1.273 1.280
H -3.296 2.686 0.285
H -3.520 1.109 -0.479
H -1.105 1.808 1.324
H -1.428 0.284 -1.302
H 1.070 2.075 0.913
H 0.902 0.505 1.713
H 2.336 0.864 0.740
H 0.409 -1.269 -1.639
H 2.875 -0.727 -1.414
H 2.801 -1.303 0.255
H 2.466 -2.407 -1.070
H 0.340 -2.970 0.143
H -0.902 -1.748 0.423
H 0.583 -1.741 1.375

24
transition state, 166 kJ/mol above the reactant
C -2.880 2.157 -0.001
C -1.541 1.634 0.371
C -0.915 0.636 -0.284
C 0.365 0.117 0.091
C 1.299 0.865 0.864
Br 1.789 1.688 -2.167
C 0.706 -1.245 -0.412
C 2.188 -1.577 -0.438
C -0.072 -2.237 0.476
H -3.584 2.019 0.821
H -2.817 3.230 -0.185
H -3.269 1.669 -0.891
H -1.062 2.087 1.230
H -1.405 0.159 -1.123
H 0.914 1.703 1.430
H 2.064 0.289 1.372
H 1.795 1.335 -0.090
H 0.307 -1.311 -1.426
H 2.739 -0.824 -0.999
H 2.600 -1.655 0.570
H 2.326 -2.543 -0.921
H 0.126 -3.249 0.127
H -1.146 -2.061 0.440
H 0.256 -2.163 1.513

24
product, +68 kJ/mol relative to the reactant
C -2.995 1.985 0.324
C -1.631 1.475 0.655
C -0.900 0.698 -0.150
C 0.454 0.203 0.157
C 1.342 0.961 0.819
Br 2.063 1.663 -2.817
C 0.759 -1.188 -0.350
C 2.216 -1.601 -0.198
C -0.158 -2.208 0.327
H -3.728 1.647 1.056
H -3.013 3.076 0.334
H -3.311 1.648 -0.663
H -1.222 1.749 1.623
H -1.326 0.376 -1.096
H 1.088 1.965 1.128
H 2.328 0.596 1.070
H 1.690 1.409 -1.462
H 0.518 -1.183 -1.420
H 2.888 -0.904 -0.699
H 2.497 -1.656 0.855
H 2.369 -2.588 -0.633
H 0.011 -3.202 -0.087
H -1.209 -1.956 0.196
H 0.049 -2.244 1.398

Bond lengths, start to saddle to product (Å; atoms in order): C4–Br6 2.00, 3.10, 3.68; C5–H17 1.09, 1.17, 2.35; Br6–H17 2.98, 2.11, 1.43